Calculated reactions (gas phase, no zero-point energy; relative to separate molecules; from a machine-learned potential)

Reactions of FB(F)F.O=C(Cl)CCl
  FB(F)OC(F)(Cl)CCl   barrier 114 ± 3 kJ/mol
  F.O=C(Cl)C(Cl)B(F)F   barrier 288 ± 3 kJ/mol

* * *

Reactions of C=C1/C(=C/C)SC1(F)C(O)O
  C/C=C1\SC(F)=C1C.O=CO   barrier 200 ± 3 kJ/mol  (loss of formic acid)
  C=C1/C(=C/C)SC1(F)C=O.O   barrier 207 ± 3 kJ/mol  (loss of water)
  C[C@H]1CC2=C1S[C@@]2(F)C(O)O   barrier 285 ± 3 kJ/mol  (ring closure (ring of 4))

* * *

Reactions of Nc1ccc(CC(=O)Cl)cc1.c1ccoc1
  N[C@@]12C=C[C@@](CC(=O)Cl)(C=C1)[C@H]1C=CO[C@H]12   barrier 176 ± 5 kJ/mol  ([4+2] cycloaddition)

* * *

Reactions of CO[C@H](O)S[C@H](C)N
  CC(N)S.COC=O   barrier 167 ± 2 kJ/mol
  CC(N)SC=O.CO   barrier 180 ± 2 kJ/mol  (loss of methanol)
  COC(O)SCCN   barrier 313 ± 3 kJ/mol